Computed reactions and their energies (electronic energies, gas phase; reactants and products apart; ±3 kJ/mol)

From C/C=C(\Cl)C(N)(Cl)C#N
* C/C=C(\Cl)C(=N)C#N.Cl, reaction energy 35 kJ/mol
* CCC(Cl)(Cl)C(=N)C#N, reaction energy -6 kJ/mol
* C=C/C(Cl)=C(/N)Cl.[C-]#[NH+], reaction energy 142 kJ/mol
* CC[C@]1(Cl)N[C@]1(Cl)C#N, reaction energy 59 kJ/mol

From C=NP(C)CO.CNC(C)C#N
* CNC(C)=C=NCNP(C)CO, reaction energy 31 kJ/mol
* C=NP(C)COC(=N)C(C)NC, reaction energy -34 kJ/mol
* C=NP(C)[C@H](O)C(=N)[C@H](C)NC, reaction energy -39 kJ/mol

From CN1C(=O)O[C@H]2S[C@]21C(=O)Cl
* CN1C(=O)O[C@H]2SC(=O)[C@]21Cl, reaction energy -33 kJ/mol
* CN1C(=O)O[C@H](Cl)[C@@]12SC2=O, reaction energy 31 kJ/mol
* Cn1c(C(=O)Cl)c(S)oc1=O, reaction energy -24 kJ/mol
* COC1=N[C@]2(C(=O)Cl)S[C@@H]2O1, reaction energy 90 kJ/mol